Loss of acetylene: 5 computed examples (electronic energies, gas phase; closed-shell steps only; ±0.5 kcal/mol)

(barrier; kcal/mol)
- C=CC(C)=C=C(C)Br → C#C.CC#CC(C)Br: 74.5
- C=COC1C=C(O)CC1 → C#C.OC1=CC(O)CC1: 82.0
- C=COC(=C=N)CN → C#C.N=CC(=O)CN: 62.6
- C#CC(C=C)(/C=C/O)COC → C#C.C=C=C(/C=C/O)COC: 65.9
- C=CC/C=N/ON → C#C.C=CNON: 75.5